Isomers, calculated energies in kcal/mol (gas phase, no zero-point energy; best shapes found; ±0.6 kcal/mol)

C=CC1CC(=S)NC1=C  0.0
C=C1N=C(/C=C\C)CS1  6.6
C=C1CC=CC(=N)CS1  11.8
C=C/C=C1/CSC(=C)N1  13.2
C1=C[C@]23CS[C@@]2(CC1)N3  26.9

---

C=C1[C@@](C)(N)N(O)[C@@]1(N)S  0.0
C/C(N)=C(/C)C(N)(S)N=O  0.8
C=C1C(C)(N)[NH+](O)C1(N)[S-]  1.3

---

N/C(CBr)=N/O  0.0
NC(CBr)N=O  21.9
N/C=[N+](/[O-])CBr  22.6
ON1NC1CBr  41.8

---

COC(=N)CC(C)=N  0.0
COC(=N)/C=C(\C)N  1.0
CO/C(N)=C/C(C)=N  2.9
C=C(N)/C=C(\N)OC  11.1